Easiest reactions found, calculated (gas phase, electronic energies; reactants and products apart; closed-shell steps only)

Reactant: CCC(=O)C#N
Product: C/C=C(/O)C#N
Barrier: 71.3 ± 0.4 kcal/mol
Reaction energy: +6.1 ± 0.4 kcal/mol

Reactant: CCC(=O)C#N
Product: C=C.N=C=C=O
Barrier: 72.5 ± 0.4 kcal/mol
Reaction energy: +71.3 ± 0.5 kcal/mol

Reactant: CCC(=O)C#N
Product: C=C.N#CC=O
Barrier: 87.9 ± 0.5 kcal/mol
Reaction energy: +35.6 ± 0.4 kcal/mol

Reactant: CCC(=O)C#N
Product: C=C(C#N)OC
Barrier: 94.9 ± 0.4 kcal/mol
Reaction energy: +17.9 ± 0.4 kcal/mol

---

Reactant: CO[C@@H](N)[C@@H]1N=C=CN1
Product: COC=N.c1c[nH]cn1
Barrier: 21.0 ± 0.6 kcal/mol
Reaction energy: -64.5 ± 0.6 kcal/mol

---

Reactant: CC(C)(C(=N)CO)C(O)=S
Product: CC(C)(C(=N)CO)C(=O)S
Barrier: 30.5 ± 0.7 kcal/mol
Reaction energy: -1.9 ± 0.7 kcal/mol

Reactant: CC(C)(C(=N)CO)C(O)=S
Product: CC1(C)C(=N)COC1(O)S
Barrier: 39.4 ± 0.7 kcal/mol
Reaction energy: +0.1 ± 0.7 kcal/mol

Reactant: CC(C)(C(=N)CO)C(O)=S
Product: CC(C)(C(=N)C=[OH+])C(O)[S-]
Barrier: 72.1 ± 2.1 kcal/mol
Reaction energy: +59.7 ± 2.1 kcal/mol

Reactant: CC(C)(C(=N)CO)C(O)=S
Product: CC(C)C(=N)CO.O=C=S
Barrier: 82.6 ± 0.7 kcal/mol
Reaction energy: -7.5 ± 0.7 kcal/mol

Reactant: CC(C)(C(=N)CO)C(O)=S
Product: CC1(C)C(=N)COSC1O
Barrier: 83.8 ± 2.1 kcal/mol
Reaction energy: +18.6 ± 0.7 kcal/mol

---

Reactant: C=C(O)C(N)=O.CN1C=C1CO
Product: C[N+]12CC(O)(C(N)=O)C1[C-]2CO
Barrier: 28.9 ± 0.9 kcal/mol
Reaction energy: -13.6 ± 0.9 kcal/mol

---

Reactant: OC1=C=NCC(Cl)C1=S
Product: [O-]C1=C=NCC(Cl)C1=[SH+]
Barrier: 17.5 ± 2.1 kcal/mol
Reaction energy: +11.3 ± 2.1 kcal/mol

Reactant: OC1=C=NCC(Cl)C1=S
Product: N#C[C@@]1(O)C[C@@H](Cl)C1=S
Barrier: 31.4 ± 2.1 kcal/mol
Reaction energy: -24.7 ± 0.6 kcal/mol

Reactant: OC1=C=NCC(Cl)C1=S
Product: O=C1C=NCC(Cl)C1=S
Barrier: 40.1 ± 2.1 kcal/mol
Reaction energy: -35.7 ± 0.6 kcal/mol

---

Reactant: C#C/C(Cl)=C/C.SC1(Cl)CCN1
Product: CCC(Cl)=C=CSC1(Cl)CCN1
Barrier: 37.8 ± 0.8 kcal/mol
Reaction energy: -22.7 ± 0.8 kcal/mol

Reactant: C#C/C(Cl)=C/C.SC1(Cl)CCN1
Product: C/C=C(Cl)/C=C\N1CCC1(S)Cl
Barrier: 75.3 ± 0.8 kcal/mol
Reaction energy: -40.1 ± 0.8 kcal/mol

---

Reactant: C=C(C)C#N.CC1(O)C=CN1
Product: CC(C)(C#N)[C@@H]1C=N[C@]1(C)O
Barrier: 33.1 ± 0.8 kcal/mol
Reaction energy: -31.4 ± 0.8 kcal/mol

Reactant: C=C(C)C#N.CC1(O)C=CN1
Product: CC(C)(C#N)[C@@H]1C=N[C@@]1(C)O
Barrier: 38.5 ± 0.8 kcal/mol
Reaction energy: -30.9 ± 0.8 kcal/mol

---

Reactant: C=C(Cl)C=O.O/N=C/N1CS1
Product: C[C@@](Cl)(C=O)[C@H](N=O)N1CS1
Barrier: 38.9 ± 0.8 kcal/mol
Reaction energy: -6.2 ± 0.8 kcal/mol